Calculated reaction energies (gas phase, no zero-point energy; relative to separate molecules; products apart, ions in contact; closed-shell steps only; from a machine-learned potential)

product, reaction energy (kJ/mol)

C#C/C=C(/C=C)SC
C#CC1CC=C1SC	+35 ± 2
C=CC(=S)C=C=CC	-34 ± 2
C#C/C=C/C=C.C=S	+108 ± 2

* * *

C=CC(C=C)=NCC
C=CC(=C/C)/N=C\C	-24 ± 2
C=C=C(C=C)NCC	+59 ± 2
C=C/C(=C/CC)N=C	-2 ± 2
C#C.CC=C=NCC	+193 ± 2

* * *

C/C([O-])=C\F
[CH2-]/C(O)=C\F	+129 ± 1
C/C(O)=[C-]\F	+133 ± 2
CC#C[O-].F	-34 ± 2
C=C([O-])CF	-24 ± 2

* * *

C=C(C#N)CS
CC1(C#N)CS1	-10 ± 2
C=C1[C]NSC1	+168 ± 2
C=C=C=N.C=S	+283 ± 2
C=C1CSC1=N	+33 ± 2
C/C(C#N)=C/S	-24 ± 2

* * *

C=C=CCSC.CBC(C)(F)F
CSC/C=C\CB(C)C(C)(F)F	-196 ± 4
CC1=CC[S+](C)[BH-](C(C)(F)F)C1	-247 ± 4
C=C(C)C(BC(C)(F)F)CSC	-152 ± 4
CSC[C@H]1C[C@@H]1B(C)C(C)(F)F	-189 ± 4
CB/C(=C/CSC)CC(C)(F)F	-202 ± 4

* * *

CC1(C=S)OCOC1=N
C/C(=C\S)OCOC#N	+90 ± 3
C=O.CC1(C=S)NC1=O	+169 ± 3
C[C@]12OCOC1=N[C@H]2S	+147 ± 3
C=C(C=S)C(=N)OCO	+32 ± 3
CC(C#N)(C=S)OCO	+34 ± 3
CC(C=N)(C=S)OC=O	-1 ± 3

* * *

C/C=C(/C)COC=O
C=C(C)C(C)OC=O	-7 ± 1
C=C(C)CC.O=C=O	-80 ± 1
C=C1CO[C@H](O)[C@H]1C	+24 ± 1
C=CC1(C)COCO1	+75 ± 1
C/C=C(/C)CO.[C-]#[O+]	+55 ± 1
C[C@H]1C(=O)OC[C@H]1C	-87 ± 1

* * *

CC(O)C(=O)P(C)C
CC=O.CPC.[C-]#[O+]	+97 ± 2
C=CC(=O)P(C)C.O	+73 ± 2
C/C(O)=C(\O)P(C)C	+35 ± 2